Calculated barriers for different R in [R]C(O)(CBr)OC (loss of methanol) (gas phase, electronic energies; lowest routes found)

R = cyclopropyl: COC(O)(CBr)C1CC1 → CO.O=C(CBr)C1CC1

barrier, kcal/mol
COC(O)(CBr)C1CCC1 → CO.O=C(CBr)C1CCC1: 45.8 ± 0.7
COC(O)(CBr)c1ccc(C)cc1 → CO.Cc1ccc(C(=O)CBr)cc1: 46.6 ± 0.9
COC(O)(CBr)C1CC1 → CO.O=C(CBr)C1CC1: 42.2 ± 0.6
COCC(O)(CBr)OC → CO.COCC(=O)CBr: 46.6 ± 0.6
COC(O)CBr → CO.O=CCBr: 46.9 ± 0.4
COC(O)(CBr)c1ccccc1 → CO.O=C(CBr)c1ccccc1: 44.2 ± 0.8
COC(O)(CBr)C(F)(F)F → CO.O=C(CBr)C(F)(F)F: 46.7 ± 0.7